Computed reactions and their energies (electronic energies, gas phase; reactants and products apart; closed-shell steps only; machine-learned potential)

Reactions of C[C@H]1C=N[C@@H]1Cl.NN/C=C1/CN1
→ C[C@H]1[C@@H]([C@H](NN)C2=NC2)N[C@@H]1Cl: ΔE = -27.4 ± 0.8 kcal/mol
→ C[C@@H]1[C@@H](Cl)N[C@H]1[C@@]1(/C=N\N)CN1: ΔE = -49.6 ± 0.8 kcal/mol

Reactions of C[C@H]1CC=N[C@H](O)C1
→ CC(CC=N)CC=O: ΔE = 9.8 ± 0.6 kcal/mol
→ CC(C)C/C=N\C=O: ΔE = 7.0 ± 0.6 kcal/mol

Reactions of CCSN1CON=C=N1
→ CC/[S+]=N\CON=C=[N-]: ΔE = -13.1 ± 2.1 kcal/mol

Reactions of CSN(O)/C=C/CO
→ C=S.OCC/C=N/O: ΔE = 5.0 ± 0.6 kcal/mol

Reactions of C/C(N)=C/C=N.NN1COCS1
→ CC(=N)/C=C\N.NN1COCS1: ΔE = 0.9 ± 0.8 kcal/mol

Reactions of COC(N)C#N.Nc1ncsc(=O)n1
→ COC(N)C(=N)n1c(=N)ncsc1=O: ΔE = -0.4 ± 1.0 kcal/mol
→ COC(N)=C=NC1(N)N=CSC(=O)N1: ΔE = 24.2 ± 1.0 kcal/mol

Reactions of C=C/C=C/CO.C[C@H]1S[C@@]1(C)O
→ C/C=C\[C@H](CO)C[C@H]1S[C@@]1(C)O: ΔE = -21.0 ± 0.8 kcal/mol
→ C[C@H]1S[C@@]1(C)OCC/C=C/CO: ΔE = -14.1 ± 0.8 kcal/mol
→ C[C@H]1S[C@@]1(C)OC/C=C\CCO: ΔE = -9.7 ± 0.8 kcal/mol

Reactions of C#CC(C=N)N(C)N
→ C#N.C=C=CN(C)N: ΔE = 5.6 ± 0.6 kcal/mol

Reactions of C=C(N)C(CC)C1CCC1
→ C1=CCC1.CC/C=C(\C)N: ΔE = 29.9 ± 0.7 kcal/mol
→ CCC(C(C)=N)C1CCC1: ΔE = -2.9 ± 0.7 kcal/mol
→ C=C([NH3+])[C-](CC)C1CCC1: ΔE = 65.8 ± 0.7 kcal/mol

Reactions of C=CS/C=C\S.OC1(Br)CO1
→ C=CS[C@H](CS)O[C@]1(Br)CO1: ΔE = -13.5 ± 0.8 kcal/mol
→ S/C=C\SCCOC1(Br)CO1: ΔE = -17.4 ± 0.8 kcal/mol

Reactions of CC(Cl)=C=O.O=C(Cl)C(F)Cl
→ C[C@](Cl)(C(=O)Cl)C(=O)[C@@H](F)Cl: ΔE = -30.2 ± 0.8 kcal/mol
→ C/C(Cl)=C(\Cl)OC(=O)C(F)Cl: ΔE = -22.1 ± 0.8 kcal/mol
→ CC(Cl)C(=O)O/C(Cl)=C(\F)Cl: ΔE = -18.0 ± 0.8 kcal/mol
→ C/C(Cl)=C(/O)O/C(Cl)=C(\F)Cl: ΔE = 1.6 ± 0.8 kcal/mol

Reactions of CC1=NCCO1.CNC(=N)OO
→ CN[C@H](N[C@@]1(C)N=CCO1)OO: ΔE = 3.7 ± 0.8 kcal/mol
→ CN[C@](N)(OO)[C@]1(C)N=CCO1: ΔE = -2.4 ± 0.8 kcal/mol
→ CN[C@](N)(OO)[C@@]1(C)N=CCO1: ΔE = 1.4 ± 0.8 kcal/mol